[R]CN=C with acetic acid (addition): computed barriers for 5 substituents R (electronic energies, gas phase; relative to separate molecules; lowest routes found; from a machine-learned potential, ±0.7 kcal/mol)

R = amino: C=NCN.CC(=O)O → C=C(O)OCNCN

| R | barrier (kcal/mol) | reaction energy (kcal/mol) |
|---|---|---|
| methoxycarbonyl | 35.4 | 8.1 |
| methylsulfonyl | 40.0 | 12.9 |
| amino | 37.1 | 12.6 |
| cyanomethyl | 36.5 | 11.7 |
| H | 34.2 | 11.1 |